Easiest reactions found, calculated (electronic energies, gas phase; products apart; closed-shell steps only; machine-learned potential)

reaction, reaction energy, barrier (kcal/mol)
CC/C(C=N)=N/CS>>CC/C(C=N)=[NH+]/C[S-]  18 ± 1  32 ± 1
CC/C(C=N)=N/CS>>CC/C(C=[NH2+])=N/C[S-]  29 ± 1  36 ± 1
CC/C(C=N)=N/CS>>CCC(=C/N)/N=C/S  -5 ± 1  40 ± 1
CC/C(C=N)=N/CS>>C=NC(=C=N)CC.S  27 ± 1  59 ± 1
CC/C(C=N)=N/CS>>C/C=C(\C=N)NCS  -4 ± 1  66 ± 1
C/N=C/C(OC)(OC)OC>>CN=C=C(OC)OC.CO  43 ± 1  70 ± 1
C/N=C/C(OC)(OC)OC>>C=[NH+][CH-]C(OC)(OC)OC  30 ± 1  73 ± 1
C/N=C/C(OC)(OC)OC>>C/N=C/[C]OC.C=O.CO  88 ± 1  107 ± 1
N#CC(Cl)=C(N)N>>N#C/C(Cl)=C(/[NH-])[NH3+]  36 ± 1  52 ± 1
N#CC(Cl)=C(N)N>>N#CC(Cl)C(=N)N  5 ± 1  54 ± 1
N#CC(Cl)=C(N)N>>NC(N)=C1N=C1Cl  62 ± 1  90 ± 1
N#CC(Cl)=C(N)N>>NC(N)=C=C=NCl  59 ± 1  91 ± 2
C[C@@]12C[C@@H]1NC(=N)CO2>>C[C@@]12C[C@@H]1N=C(N)CO2  -1 ± 1  47 ± 1
C[C@@]12C[C@@H]1NC(=N)CO2>>CC1(C=N)CC(=N)CO1  -7 ± 1  61 ± 1
C[C@@]12C[C@@H]1NC(=N)CO2>>C[C@@]1(OCC#N)C[C@@H]1N  11 ± 1  67 ± 1
C[C@@]12C[C@@H]1NC(=N)CO2>>C=C1OCC(=N)NC1C  -8 ± 1  76 ± 2
C[C@@]12C[C@@H]1NC(=N)CO2>>C=C1CC1NC(=N)CO  21 ± 1  78 ± 1
C[C@@]12C[C@@H]1NC(=N)CO2>>CC1=CC1NC(=N)CO  29 ± 1  78 ± 1
C[C@@]12C[C@@H]1NC(=N)CO2>>CC1(OCC(=N)N)C=C1  35 ± 1  80 ± 1
C[C@@]12C[C@@H]1NC(=N)CO2>>CC1(C)C=NC(=N)CO1  -10 ± 1  82 ± 1
C[C@@]12C[C@@H]1NC(=N)CO2>>[CH2-][OH+][C@]1(C)C[C@@H]1N=C=N  102 ± 1  109 ± 1
C=NC1=C[BH2-]C2=C1C(=O)C2=[NH2+]>>C=NC1=C2C(=O)C(N)=C2BC1  -12 ± 1  5 ± 1
C=NC1=C[BH2-]C2=C1C(=O)C2=[NH2+]>>C=NC1=C[BH2-]C([C]N)=C1C#[O+]  18 ± 1  32 ± 1
C=NC1=C[BH2-]C2=C1C(=O)C2=[NH2+]>>C=NC1=C[BH2-]C(C=N)=C1C#[O+]  6 ± 1  82 ± 1
C=C(C(C)O)C(N)(N)O>>C=C(C(N)=O)C(C)O.N  -6 ± 1  38 ± 1
C=C(C(C)O)C(N)(N)O>>C=C(C(=N)N)C(C)O.O  7 ± 1  40 ± 1
C=C(C(C)O)C(N)(N)O>>C=C(C(=N)O)C(C)O.N  8 ± 1  57 ± 1
C=C(C(C)O)C(N)(N)O>>C=CC(=C)C(N)(N)O.O  14 ± 1  69 ± 1
C=C(C(C)O)C(N)(N)O>>C/C=C(\CO)C(N)(N)O  3 ± 1  71 ± 1
C=C(C(C)O)C(N)(N)O>>C[C@@H]1O[C@@]1(C)C(N)(N)O  8 ± 1  73 ± 1
CSC1O/C1=C(/N)O>>CS/C=C(/O)C(N)=O  -57 ± 1  12 ± 1
COC1=C[C@@]1(C)[C@H](N)O>>COC1=CC1(C)C=O.N  8 ± 1  42 ± 1
COC1=C[C@@]1(C)[C@H](N)O>>COC1=C(C)C1.N=CO  12 ± 1  46 ± 1
COC1=C[C@@]1(C)[C@H](N)O>>COC1=CC1(C)C=N.O  11 ± 1  53 ± 1
COC1=C[C@@]1(C)[C@H](N)O>>COC1=CC1C.N=CO  14 ± 1  101 ± 1
CC[C@@](C)(O)[C@@H](C)S>>C/C=C(/C)C(C)S.O  15 ± 1  69 ± 1
CC[C@@](C)(O)[C@@H](C)S>>C/C=C(\C)C(C)S.O  14 ± 1  70 ± 1
CC[C@@](C)(O)[C@@H](C)S>>C=C(CC)C(C)S.O  16 ± 1  71 ± 1
CC[C@@](C)(O)[C@@H](C)S>>C=CC(C)(O)CC.S  23 ± 1  75 ± 1
CC[C@@](C)(O)[C@@H](C)S>>CC.CC(=O)C(C)S  10 ± 1  86 ± 1
CC[C@@](C)(O)[C@@H](C)S>>CCC(C)=O.CCS  11 ± 1  89 ± 1
CC[C@@](C)(O)[C@@H](C)S>>CCC(C)(O)CCS  1 ± 1  98 ± 1
C[C@@H](O)[C@H]1C=NCC1>>C1=CNCC1.CC=O  22 ± 1  47 ± 1
C[C@@H](O)[C@H]1C=NCC1>>C1=CNCC1.C=CO  31 ± 1  66 ± 1
C[C@@H](O)[C@H]1C=NCC1>>C[C@@H](O)[C@H]1[C]NCC1  31 ± 1  77 ± 1
C[C@@H](O)[C@H]1C=NCC1>>C1=NCCC1.CC=O  15 ± 1  90 ± 1
C[C@@H](O)[C@H]1C=NCC1>>C.O=CC1C=NCC1  13 ± 1  91 ± 1
CC1=NSC(=O)C(C)(C)C1>>C=C1CC(C)(C)C(=O)SN1  13 ± 1  69 ± 1
CC1=NSC(=O)C(C)(C)C1>>C/C(=C/C(C)(C)C=O)N=S  47 ± 2  75 ± 1
CC1=NSC(=O)C(C)(C)C1>>C=C(C)NSC(=O)C(=C)C  25 ± 1  76 ± 1
CC1=NSC(=O)C(C)(C)C1>>CC1=CC(C)(C)C(O)=S=N1  39 ± 1  83 ± 1
C=CN1OCC=CC1(N)N=C>>NC1=N/CC/C=N/OC/C=C\1  -17 ± 1  29 ± 1
C=CN1OCC=CC1(N)N=C>>C=N/C(N)=C/C1CC=NOC1  -14 ± 1  40 ± 1
C=CN1OCC=CC1(N)N=C>>C=NC(N)(/C=C\C=O)/N=C/C  -33 ± 1  41 ± 1
C=CN1OCC=CC1(N)N=C>>C=NC(=N)/C=C\CO/N=C/C  -2 ± 1  45 ± 1
C=CN1OCC=CC1(N)N=C>>C=C/C=C(/N)N=C.C=CN=O  30 ± 1  52 ± 1
C=CN1OCC=CC1(N)N=C>>C=CC(C=C)C(N)(N=C)N=O  19 ± 1  63 ± 2
C=CN1OCC=CC1(N)N=C>>NC12C=CCOCN1CC=N2  -48 ± 1  65 ± 1
C=CN1OCC=CC1(N)N=C>>C=CN1OCC[C@@H]2N[C@@]21N=C  10 ± 1  84 ± 1